Lowest calculated barriers found (electronic energies, gas phase; products apart; from a machine-learned potential)

reaction, barrier, reaction energy (kcal/mol)
CC(N)=C=C(O)ON>>C/C(N)=C\C(=O)ON,26.9 ± 0.6,-47.3 ± 0.6
CC(N)=C=C(O)ON>>CC(=N)C#CO.NO,45.2 ± 0.6,23.9 ± 0.6
C=CC#COC(C)(C)CC>>C=C(C)CC.C=CC=C=O,30.9 ± 0.4,-9.6 ± 0.4
C=CC#COC(C)(C)CC>>C=CC(=C=O)C(C)(C)CC,56.5 ± 2.0,-31.6 ± 0.5
C=CC#COC(C)(C)CC>>CCC(C)(C)O[C]C1=CC1,69.4 ± 0.4,52.6 ± 0.4